Computed reactions and their energies (gas phase, no zero-point energy; relative to separate molecules; products apart, ions in contact; closed-shell steps only)

reaction, reaction energy (kcal/mol)
CSCC#N >> C=C=N.C=S  49.9 ± 0.3
O=C(O)CC(=O)O[O-] >> O=C([O-])CC(=O)OO  -14.2 ± 0.3
COc1ccc(CC#N)cc1.NO >> COc1ccc(CC(=N)NO)cc1  -13.4 ± 0.9
CS.N#CCCN >> CSC(=N)CCN  -9.9 ± 0.5
CS.N#CCCN >> CSN[C]CCN  44.3 ± 0.5
CS.N#CCCN >> CNCCC#N.S  3.2 ± 0.5
CS.N#CCCN >> N=C(CS)CCN  -5.7 ± 0.5
O=C(O)CCC(=O)O[O-] >> O=C(C/C=C(/[O-])O)OO  5.0 ± 0.4
O=C(O)CCC(=O)O[O-] >> O=C(O)C/C=C(\[O-])OO  4.7 ± 0.4
O=C(O)CCC(=O)O[O-] >> C=C([O-])O.O=C1COO1  33.9 ± 0.4
O=C(O)CCC(=O)O[O-] >> O=C1OOCCC1([O-])O  20.7 ± 0.4
N/C=C(/O)CS >> C=C(O)C=N.S  8.3 ± 0.4
N/C=C(/O)CS >> NCC(=O)CS  -10.0 ± 0.4
N/C=C(/O)CS >> N=C/C(O)=C\S.[H][H]  24.6 ± 0.4
N/C=C(/O)CS >> NC=C=CS.O  26.8 ± 0.4
N/C=C(/O)CS >> NC#CCS.O  30.7 ± 0.4
C=C(C)C(=S)S.CC(C=O)SCl >> CC1=C(S)SO[C@H]([C@@H](C)SCl)C1  -12.0 ± 0.8
C=C(C)C(=S)S.CC(C=O)SCl >> C=C(C)C(S)(S)O/C=C(/C)SCl  4.8 ± 0.8
C=C(C)C(=S)S.CC(C=O)SCl >> C/C(=C/OCC(C)C(=S)S)SCl  -6.2 ± 0.8
C=CC/N=C(\C)C1NO1 >> C=CC/N=C(\C)C(N)=O  -72.4 ± 0.6
C=CC/N=C(\C)C1NO1 >> C=C([C@H]1NO1)N1C[C@@H]1C  14.7 ± 0.6
C=CC/N=C(\C)C1NO1 >> C=CCN/C(C)=C1\NO1  17.5 ± 0.6